Easiest reactions found, calculated (gas phase, no zero-point energy; products apart; closed-shell steps only; ±0.6 kcal/mol)

product, reaction energy, barrier (kcal/mol)

Reactions of C/C=C(/C)C(=N)OC
C/C=C(/C)C#N.CO	9.7	62.3  (loss of methanol)